Easiest reactions found, calculated (electronic energies, gas phase; products apart)

reaction, barrier, reaction energy (kJ/mol)
OC1=CCN1>>C=CC(=N)O  116 ± 2  -122 ± 1
OC1=CCN1>>NCC=C=O  218 ± 2  -67 ± 1
OC1=CCN1>>OC1=[NH+][CH-]C1  258 ± 2  +146 ± 2
OC1=CCN1>>OC1=NCC1  310 ± 1  -69 ± 1
OC1=CCN1>>C=CC#N.O  380 ± 1  -78 ± 2
CC(C)(Cl)/C=C/CCBr>>C=C(C)/C=C/CCBr.Cl  196 ± 3  +68 ± 3
CC(C)(Cl)/C=C/CCBr>>Br.C=C/C=C/C(C)(C)Cl  243 ± 3  +72 ± 3
C=C(C)OC1CCCCC1>>C1=CCCCC1.CC(C)=O  219 ± 2  +25 ± 2
C=C(C)OC1CCCCC1>>CC(=O)CC1CCCCC1  327 ± 9  -72 ± 2